Computed reactions, easiest found (gas phase, electronic energies; reactants and products apart; closed-shell steps only)

# CC(O)(F)CS.O[C@@H]1CO[C@H]1S

| product | barrier (kcal/mol) | reaction energy (kcal/mol) |
|---|---|---|
| O[C@H](CC[C@@](O)(F)CS)[C@@H](O)S | 72.7 ± 0.8 | -34.8 ± 0.8 |

# C=C(SN)C(C)/C=C/N

| product | barrier (kcal/mol) | reaction energy (kcal/mol) |
|---|---|---|
| C=C1SN[C@@H](N)C[C@H]1C | 55.1 ± 0.7 | -14.7 ± 0.6 |
| C=C1C(C)CC(N)S1=N | 56.3 ± 2.1 | 11.6 ± 0.6 |
| C[C@@H]1[C@@H]2[C@@H](N)C[C@@]21SN | 57.4 ± 0.7 | 12.1 ± 0.6 |
| C[C@@H]1[C@H](C=N)[C@]1(C)SN | 59.2 ± 0.6 | 2.4 ± 0.6 |
| C=C(SN)C(C)CC=N | 65.5 ± 0.6 | -2.8 ± 0.6 |
| CC1=C(SN)CC(N)C1 | 70.8 ± 0.7 | -17.6 ± 0.7 |
| C#CSN.C/C=C\CN | 74.0 ± 0.7 | 47.2 ± 0.6 |

# CC(=O)ON1CO1

| product | barrier (kcal/mol) | reaction energy (kcal/mol) |
|---|---|---|
| CC(=O)OCN=O | 30.8 ± 0.5 | -34.7 ± 0.5 |

# C=C(C)C(C)CNC

| product | barrier (kcal/mol) | reaction energy (kcal/mol) |
|---|---|---|
| C=NC.CC=C(C)C | 50.2 ± 0.6 | 17.8 ± 0.6 |
| CC1CNCC1(C)C | 66.7 ± 2.1 | -17.0 ± 0.6 |
| C[C@@H]1CN(C)C[C@H]1C | 95.8 ± 0.6 | -12.8 ± 0.6 |
| C=C(C)CC.C=NC | 100.6 ± 0.6 | 18.8 ± 0.6 |

# CC/C=C(\F)NCC

| product | barrier (kcal/mol) | reaction energy (kcal/mol) |
|---|---|---|
| C=C.CCCC(=N)F | 50.0 ± 0.6 | 9.5 ± 0.6 |

# NC1([SiH3])CCC=N1

| product | barrier (kcal/mol) | reaction energy (kcal/mol) |
|---|---|---|
| N.[SiH3]C1=NC=CC1 | 50.8 ± 0.5 | 13.3 ± 0.5 |
| NC1=[N+]([SiH2-])CCC1 | 56.4 ± 0.5 | 0.1 ± 0.5 |
| N=CCCC(=N)[SiH3] | 62.0 ± 0.5 | 11.3 ± 0.5 |
| NC1CCC([SiH3])=N1 | 68.1 ± 0.5 | -2.5 ± 0.5 |
| CC/C=N\C(=N)[SiH3] | 94.6 ± 0.5 | 12.2 ± 0.5 |

# C=C(N)C(C)C.N=C1CC(F)N1

| product | barrier (kcal/mol) | reaction energy (kcal/mol) |
|---|---|---|
| CC(C)C(=N)C[C@@]1(N)C[C@H](F)N1 | 29.6 ± 0.8 | -16.6 ± 0.9 |

# C=CC(C)(CC)/C(C)=C/C

| product | barrier (kcal/mol) | reaction energy (kcal/mol) |
|---|---|---|
| C/C=C(C)/C(C)=C/C.C=C | 57.8 ± 0.4 | 19.7 ± 0.4 |
| C/C=C(\C)CC.C=C=CC | 68.7 ± 0.4 | 32.1 ± 0.4 |

# CC1=C(N)S1.NNOC1CC1

| product | barrier (kcal/mol) | reaction energy (kcal/mol) |
|---|---|---|
| CC(C(N)=S)N(N)OC1CC1 | 22.3 ± 2.1 | -63.6 ± 0.8 |

# C[C@@H]1CO[C@@]1(F)NS

| product | barrier (kcal/mol) | reaction energy (kcal/mol) |
|---|---|---|
| CC1CO/C1=N\S.F | 38.7 ± 0.6 | 8.9 ± 0.6 |
| CC1CO/C1=N/S.F | 42.1 ± 0.6 | 11.4 ± 0.6 |
| CC(CO)/C(F)=N/S | 54.7 ± 0.6 | -8.9 ± 0.6 |
| C=CC.O=C(F)NS | 55.6 ± 0.6 | -5.1 ± 0.6 |

# CC/C(=C/O)CC(=O)Br

| product | barrier (kcal/mol) | reaction energy (kcal/mol) |
|---|---|---|
| Br.CCC1=COC(=O)C1 | 23.6 ± 0.7 | 0.0 ± 0.7 |
| Br.C=C(C=O)CC.[C-]#[O+] | 40.0 ± 0.7 | 19.8 ± 0.7 |
| C=C(CC)C(O)Br.[C-]#[O+] | 45.7 ± 0.7 | 11.2 ± 0.6 |
| CC[C@@]1([C@@H](O)Br)CC1=O | 55.6 ± 0.7 | 30.2 ± 0.6 |
| CCC(C=O)CC(=O)Br | 66.8 ± 0.7 | -6.5 ± 0.6 |
| CCC(/C=C(/O)Br)=C/O | 75.5 ± 0.6 | 17.9 ± 0.6 |

# CN1[C@@H](O)CCC[C@@]1(C)F

| product | barrier (kcal/mol) | reaction energy (kcal/mol) |
|---|---|---|
| CNC(C)(F)CCCC=O | 49.1 ± 0.7 | 13.4 ± 0.7 |
| CCCC(C)(F)N(C)C=O | 98.2 ± 0.7 | 2.1 ± 0.7 |